Easiest reactions found, calculated (electronic energies, gas phase; products apart; closed-shell steps only; ±3 kJ/mol)

product, reaction energy, barrier (kJ/mol)

**COC(=O)/C=C/B(O)O**
CO/C(O)=C/C1OB1O	+227	254
C=O.O=C=CCB(O)O	+144	298
COC(=O)CC1OB1O	+132	322
COC(O)=C=CB(O)O	+162	333